Easiest reactions found, calculated (gas phase, electronic energies; reactants and products apart; closed-shell steps only)

Start: CC12N=C1CCO2

| product | barrier (kJ/mol) | reaction energy (kJ/mol) |
|---|---|---|
| C=C1N=C1C.C=O | 141 ± 2 | +67 ± 2 |

---

Start: C=CC(S)(OCC)C(=O)F

| product | barrier (kJ/mol) | reaction energy (kJ/mol) |
|---|---|---|
| C=CC(=S)C(=O)F.CCO | 168 ± 3 | +53 ± 3 |
| C=C[C@@]1(OCC)S[C@@]1(O)F | 186 ± 3 | +58 ± 3 |
| C=CC1(OCC)SC1=O.F | 193 ± 3 | +83 ± 3 |
| CCO[C@@]1(C(=O)F)S[C@H]1C | 215 ± 3 | -38 ± 3 |
| C=CC(=O)C(=O)F.CCS | 298 ± 3 | +17 ± 3 |
| C=CC(=S)OCC.O=CF | 323 ± 3 | +17 ± 3 |

---

Start: CC1(C=N)CCCSC1

| product | barrier (kJ/mol) | reaction energy (kJ/mol) |
|---|---|---|
| C=CCSC/C(C)=C\N | 249 ± 3 | +91 ± 3 |
| CCCC(C)(C=N)C=S | 327 ± 9 | +80 ± 3 |
| CC(C)(C=N)CCC=S | 338 ± 9 | +73 ± 3 |
| C=N.CC1=CCCSC1 | 338 ± 3 | +113 ± 3 |
| C=CCC(C)(C=N)CS | 348 ± 9 | +88 ± 3 |
| C=C1CCCSC1.C=N | 350 ± 9 | +119 ± 3 |
| C[C@@]12CC[C@@H](SC1)[C@H]2N | 356 ± 3 | -45 ± 3 |
| C#N.CC1CCCSC1 | 415 ± 3 | +35 ± 3 |

---

Start: C/C=C(/Cl)CC(C)O

| product | barrier (kJ/mol) | reaction energy (kJ/mol) |
|---|---|---|
| C=C(Cl)CC.CC=O | 195 ± 2 | +67 ± 2 |
| C=C(Cl)CC.C=CO | 264 ± 2 | +106 ± 2 |
| CC=C=CC(C)O.Cl | 294 ± 2 | +132 ± 2 |
| C/C=C/C(Cl)=C\C.O | 296 ± 2 | +50 ± 2 |
| C=CC/C(Cl)=C\C.O | 308 ± 2 | +74 ± 2 |

---

Start: O=C=C([SiH3])C(=O)F

| product | barrier (kJ/mol) | reaction energy (kJ/mol) |
|---|---|---|
| F[SiH3].O=C=C=C=O | 121 ± 2 | -25 ± 2 |
| O=C(F)C#CO[SiH3] | 256 ± 2 | +97 ± 2 |
| O=C(F)C1=C(O)[SiH2]1 | 385 ± 2 | +122 ± 2 |

---

Start: C=CN(C=C)C(=C)O

| product | barrier (kJ/mol) | reaction energy (kJ/mol) |
|---|---|---|
| C=C/N=C/C.C=C=O | 122 ± 2 | +42 ± 2 |
| C=CN(C=C)C(C)=O | 189 ± 2 | -89 ± 2 |
| C=C/N=C\C.C=C=O | 207 ± 2 | +57 ± 2 |

---

Start: CC1=CC(F)=NN(C)C1

| product | barrier (kJ/mol) | reaction energy (kJ/mol) |
|---|---|---|
| CC1=CC(F)N=[N+](C)[CH-]1 | 189 ± 3 | +29 ± 3 |
| CC1=CN(C)NC(F)=C1 | 228 ± 3 | +61 ± 3 |
| CC1C=C(F)[N-][N+](C)=C1 | 245 ± 3 | +61 ± 3 |
| C=NC/C(C)=C\C(=N)F | 327 ± 3 | -18 ± 3 |
| C=C1C=C=NN(C)C1.F | 538 ± 3 | +263 ± 3 |

---

Start: C=C(Cl)C(=O)Cl.C=C[BH-]1[SH+]C1P

| product | barrier (kJ/mol) | reaction energy (kJ/mol) |
|---|---|---|
| PC1[SH+][BH-]1C1COC(Cl)=C(Cl)C1 | 109 ± 4 | -83 ± 4 |
| C=C(C/C(Cl)=C(\O)Cl)[BH-]1[SH+]C1P | 172 ± 4 | -31 ± 4 |